Loss of acetone, calculated reaction energy and barrier (gas phase, no zero-point energy; products apart; closed-shell steps only; machine-learned potential, ±0.03 eV)

(reaction energy, barrier; eV)
CC(C)ON(C)/C=C/P | C/N=C\CP.CC(C)=O | -1.19 | 1.65
C=C(C)OC(C)(C=O)C(=O)P | C=C(C=O)C(=O)P.CC(C)=O | 0.02 | 1.74
CCC(C)(C)OC(C)(C)O | CC(C)=O.CCC(C)(C)O | 0.21 | 1.83
C=CC(O)(ONC)OC(C)C | C/C=C(\O)ONC.CC(C)=O | 0.33 | 1.98
CC(C)(O)[C@@]1(C)C(=O)[C@@H]1N | CC(C)=O.CC1=C(O)C1N | 1.21 | 2.05
CSCC(CC(C)(C)O)SC | CC(C)=O.CSCC(C)SC | 0.54 | 3.89